Calculated reactions, lowest barriers found (gas phase, electronic energies; products apart)

Start: O=C1SCC(O)C(=O)S1

| product | barrier (kcal/mol) | reaction energy (kcal/mol) | kind |
|---|---|---|---|
| O=C1OC(C(=O)S)CS1 | 42.9 ± 0.6 | -5.1 ± 0.6 |  |
| O=C1OC(=S)C(O)CS1 | 51.1 ± 0.6 | 9.8 ± 0.6 | [1,3] shift of a group |
| O=C1OC(CS)C(=O)S1 | 52.7 ± 0.6 | -5.8 ± 0.6 |  |
| O=CCSC(=O)S.[C-]#[O+] | 55.5 ± 0.7 | 16.2 ± 0.6 | loss of carbon monoxide |
| O=C=C(O)CSC(=O)S | 66.2 ± 0.6 | 34.1 ± 0.6 |  |
| O=C1S[C@]2(O)O[C@H]1CS2 | 70.7 ± 0.6 | 8.7 ± 0.6 |  |
| CSC(=O)SC(=O)C=O | 102.3 ± 0.6 | 16.4 ± 0.6 |  |

Start: CCSC(N)CN

| product | barrier (kcal/mol) | reaction energy (kcal/mol) | kind |
|---|---|---|---|
| CCS.N=CCN | 50.7 ± 0.5 | 19.0 ± 0.5 |  |
| CCS.N/C=C\N | 50.8 ± 0.5 | 17.8 ± 0.5 |  |
| CCS.N/C=C/N | 57.0 ± 0.5 | 21.3 ± 0.5 |  |
| CCS[C-](N)C[NH3+] | 68.9 ± 0.5 | 58.6 ± 0.5 | [1,3] hydrogen shift |
| CCS/C=C/N.N | 75.3 ± 0.5 | 11.1 ± 0.5 | loss of ammonia |
| C=N.CCSCN | 103.8 ± 0.5 | 24.4 ± 0.5 |  |

Start: OC/N=C/SC[SiH3]

| product | barrier (kcal/mol) | reaction energy (kcal/mol) | kind |
|---|---|---|---|
| C=O.N=CSC[SiH3] | 47.6 ± 0.5 | 19.9 ± 0.5 | loss of formaldehyde |

Start: CO[C@]12CC[C@H]1CO2

| product | barrier (kcal/mol) | reaction energy (kcal/mol) | kind |
|---|---|---|---|
| C=CCCC(=O)OC | 37.3 ± 0.4 | -39.3 ± 0.3 |  |
| C=O.COC1=CCC1 | 50.7 ± 0.3 | 17.4 ± 0.3 | retro-[2+2] cycloaddition |
| COCC1CCC1=O | 71.5 ± 0.3 | -16.7 ± 0.3 |  |

Start: CSCC(C)(O)/C(Br)=C(/C)S

| product | barrier (kcal/mol) | reaction energy (kcal/mol) | kind |
|---|---|---|---|
| CSC/C(C)=C(/Br)C(C)=S.O | 33.4 ± 0.8 | 11.0 ± 0.8 | loss of water |
| CSC/C(C)=C(\Br)C(C)=S.O | 33.8 ± 0.8 | 11.9 ± 0.8 | loss of water |
| C=C(CSC)/C(Br)=C(/C)S.O | 71.8 ± 0.8 | 13.6 ± 0.8 | loss of water |
| CC(=O)/C(Br)=C(/C)S.CSC | 93.2 ± 0.8 | 13.6 ± 0.8 |  |

Start: CC1(S)CC=C1F

| product | barrier (kcal/mol) | reaction energy (kcal/mol) | kind |
|---|---|---|---|
| C=C/C(F)=C(\C)S | 33.5 ± 0.5 | -10.8 ± 0.5 | ring opening |
| C/C=C(/F)C(C)=S | 66.5 ± 0.5 | -11.2 ± 0.5 |  |
| CC1=CC=C1F.S | 73.3 ± 2.1 | 56.5 ± 0.5 | loss of hydrogen sulfide |